Easiest computed reactions found for NC(=O)CC=C=O, by partner (gas phase, no zero-point energy; reactants and products apart; closed-shell steps only; ±3 kJ/mol)

| partner | products | barrier (kJ/mol) | reaction energy (kJ/mol) |
|---|---|---|---|
| acetic acid | CC(=O)O/C(O)=C\CC(N)=O | 49 | -44 |
| phosphaethene | CPOC(=N)CC=C=O | 81 | -87 |
| hydrogen fluoride | NC(O)(F)CC=C=O | 99 | +3 |
| methyl vinyl ether | COC1CC(=O)CCC(=O)N1 | 127 | -164 |
| trimethylphosphine | CP(C)CC(=O)CC=C=O.N | 319 | +39 |